Computed barriers and reaction energies (electronic energies, gas phase; from a machine-learned potential, ±0.6 kcal/mol)

CN1[C@H]2C[CH2:1][C@@H:2]1[O:3]C2>>CN1C(C[OH:3])C[CH:1]=[CH:2]1
broken C1–H4, C2–O3; formed O3–H4
barrier 46.6 kcal/mol, energy change +6.4 kcal/mol

C[N:1]1[C@@H]2CO[C@H]1[CH2:2]C2>>C[NH+:1]1C2COC1[CH-:2]C2
broken C2–H3; formed N1–H3
barrier 76.0 kcal/mol, energy change +67.5 kcal/mol

CN1[C@@H]2C[CH2:2][C@H:1]1[CH2:3]O2>>CN1[C@@H]2C[C@H:2]([CH2:1]1)[CH2:3]O2
broken C1–C3, C2–H4; formed C1–H4, C2–C3
barrier 118.3 kcal/mol, energy change +1.2 kcal/mol